Lowest calculated barriers found (electronic energies, gas phase; closed-shell steps only; from a machine-learned potential)

**C=C(CC)C1(C)CCCC1=C**
→ C=CC/C(C)=C(/C)C(=C)CC: reaction energy 64 ± 2 kJ/mol, activation energy 345 ± 9 kJ/mol